[1,3] hydrogen shift, calculated barrier and reaction energy (gas phase, no zero-point energy; closed-shell steps only; from a machine-learned potential, ±0.6 kcal/mol)

(barrier, reaction energy; kcal/mol)
O=C(O)CNC(=S)NBr | O=C(O)CN/C(S)=N\Br | 30 | 7
CS(=O)NC(=S)Nc1cccs1 | CS(=O)N/C(S)=N\c1cccs1 | 35 | 10
COCNC(N)=S | COC/N=C(\N)S | 40 | 13
CC(=O)NC(=S)NO | CC(=O)/N=C(/S)NO | 40 | 18
Cc1ccc(NC(=S)NC(=O)O)cc1 | Cc1ccc(/N=C(/S)NC(=O)O)cc1 | 42 | 15
CC(=O)NC(=S)NO | CC(=O)N/C(S)=N\O | 42 | 10
CC(=O)NNC(N)=S | C/C(O)=N\NC(N)=S | 42 | 6
C=C(C)NC(=S)NF | C=C(C)/N=C(/S)NF | 43 | 15
NC(=S)NCl | [NH3+]/C([S-])=N/Cl | 44 | 23
NC(=S)Nc1ccc(F)cc1 | [NH3+]/C([S-])=N/c1ccc(F)cc1 | 44 | 27
OCNC(=S)Nc1cccs1 | OC/N=C(/S)Nc1cccs1 | 45 | 21
CNC1ON=C(O)S1 | CNC1ONC(=O)S1 | 45 | -7
NC(=S)NC(F)F | [NH3+]/C([S-])=N/C(F)F | 46 | 26
FC(F)(F)ONC(=S)Nc1ccc(Cl)cc1 | FC(F)(F)O/N=C(\[S-])[NH2+]c1ccc(Cl)cc1 | 46 | 24
NC(=S)NC1CCC1 | [NH3+]/C([S-])=N/C1CCC1 | 46 | 28
N#CCNC(N)=S | N#CC[NH2+]C(=N)[S-] | 48 | 30
C=CNC(=S)NC=O | C=CNC(=S)/N=C/O | 49 | 13
CS(=O)C1C=CC=CC=C1 | C[S+](O)[C-]1C=CC=CC=C1 | 50 | 24
NC(=O)NC(N)=S | N/C([O-])=N/C([NH3+])=S | 57 | 28
O=CNC(=S)Nc1ccncc1 | [O-]/C=N/C(=S)[NH2+]c1ccncc1 | 59 | 39
C=CNC(=S)NC1CC1 | C/C=N/C(=S)NC1CC1 | 67 | -2
CC(C)=C=C(C=N)CF | C=C(C)/C=C(\C=N)CF | 68 | -10
CCC(=S)C(=N)CN | C/C=C(\S)C(=N)CN | 68 | 0
COC(=O)C1C=CC=CC=C1 | COC(O)=C1C=CC=CC=C1 | 77 | 22
CSNC(=S)Nc1ccncc1 | CSNC(=S)/N=C1\C=CN=CC1 | 81 | 30